[R]CC(=O)C(=O)CS ([1,3] hydrogen shift): computed barriers against R (gas phase, no zero-point energy; closed-shell steps only; lowest routes found; ±2 kJ/mol)

R = amino: NCC(=O)C(=O)CS → NCC(=O)/C(O)=C/S

| R | barrier (kJ/mol) | reaction energy (kJ/mol) |
|---|---|---|
| hydroxy | 302 | -10 |
| 2-oxopropyl | 304 | -8 |
| bromo | 306 | -3 |
| H | 301 | -1 |
| amino | 307 | -4 |